Computed reactions and their energies (electronic energies, gas phase; products apart; machine-learned potential, ±0.7 kcal/mol)

FCCC(=[O:1])[O:2][CH:3](CF)[CH3:4] → FCCC([OH:1])=[O:2].FC[CH:3]=[CH2:4] (fragmentation): broken O2–C3, C4–H5; formed O1–H5; energy change 19.0 kcal/mol

CC(CF)OC(=O)[CH2:1][CH2:2][F:3] → CC(CF)OC(=O)[CH:1]=[CH2:2].[FH:3] (loss of hydrogen fluoride): broken C1–H4, C2–F3; formed F3–H4; energy change 12.1 kcal/mol

C[CH:1](OC(=O)CCF)[CH2:2][F:3] → C[C:1](OC(=O)CCF)=[CH2:2].[FH:3] (loss of hydrogen fluoride): broken C1–H4, C2–F3; formed F3–H4; energy change 12.8 kcal/mol

C[CH:2]([O:1]C(=O)CCF)[CH2:3]F → C/[CH:2]=[CH:3]/F.O=C(CCF)[OH:1] (fragmentation): broken O1–C2, C3–H4; formed O1–H4; energy change 16.5 kcal/mol

CC(CF)OC([CH2:1]CF)=[O:2] → CC(CF)O/C(=[CH:1]/CF)[OH:2] ([1,3] hydrogen shift): broken C1–H3; formed O2–H3; energy change 25.7 kcal/mol

CC(CF)[O:3][C:2](=O)[CH2:1]CF → CC(CF)[OH:3].O=[C:2]=[CH:1]CF (fragmentation): broken C1–H4, C2–O3; formed O3–H4; energy change 38.7 kcal/mol